Loss of hydrogen bromide, calculated (gas phase, electronic energies; products apart; closed-shell steps only; ±0.7 kcal/mol)

(reaction energy; kcal/mol)
C=C1C=CCN1C(C)(O)Br → Br.C=C1C=CCN1C(C)=O: -3.4
O=CC1(Br)NC/C1=C\F → Br.O=CC1=NC/C1=C\F: +15.8
CCOC1(Br)CCC=C1C → Br.CCOC1=C(C)C=CC1: +23.4
CCSSC1(Br)C=CCCO1 → Br.CCSSC1=CC=CCO1: +16.7
C[C@@H](Br)O[C@@H](N)Br → Br.C=COC(N)Br: +25.1
C[C@@](P)(Br)C[C@@H]1CO1 → Br.CC(=P)CC1CO1: +18.2
CCO[C@@](C)(N)[C@H](C)Br → Br.C=CC(C)(N)OCC: +21.7
CO[Si@@](C)(F)[C@H](N)[C@H](P)Br → Br.CO[Si@@](C)(F)[C@H](N)C=P: +17.9
C/C(CBr)=C(/P)Br → Br.CC(=C=P)CBr: +24.2
CC(C)C(=O)C(C)CCBr → Br.C=CC(C)C(=O)C(C)C: +21.9
ClCC#CCC1(Br)CC1 → Br.ClCC#CC=C1CC1: +28.2
ClCC#CCC1(Br)CC1 → Br.ClCC#CCC1=CC1: +45.4